Computed reactions, easiest found (electronic energies, gas phase; products apart; closed-shell steps only)

reaction, barrier, reaction energy (eV)
C=C(CO)OCCC>>C=CC.CC(=O)CO,2.17 ± 0.01,0.11 ± 0.01
C=C(CO)OCCC>>CCCOC1(C)CO1,2.61 ± 0.02,0.35 ± 0.01
C=C(CO)OCCC>>C=C(O)COCCC,3.39 ± 0.02,-0.03 ± 0.01
C=C(CO)OCCC>>C=C=CO.CCCO,3.76 ± 0.01,1.49 ± 0.01
C=C(CO)OCCC>>CC1(CO)CCCO1,4.01 ± 0.01,-0.74 ± 0.01
CO/C=C/C1=C=C[SiH2]CC1>>COC1C=C2CC[SiH2]C=C21,0.76 ± 0.03,-0.73 ± 0.03
CO/C=C/C1=C=C[SiH2]CC1>>C1=C/C(=C\C2CO2)CC[SiH2]1,2.66 ± 0.03,-0.95 ± 0.03
CO/C=C/C1=C=C[SiH2]CC1>>CO/C=C/C12C=C1[SiH2]CC2,3.35 ± 0.09,0.71 ± 0.03
CC(=S)N(C)NC=O>>CC(=S)N(C)/N=C/O,2.05 ± 0.02,0.34 ± 0.02
CC(=S)N(C)NC=O>>C=C([S-])N(C)/[NH+]=C\O,2.19 ± 0.03,2.12 ± 0.02
CC(=S)N(C)NC=O>>C=C(S)N(C)NC=O,2.65 ± 0.02,0.82 ± 0.02
CC(=S)N(C)NC=O>>C/N=C(/C)SOC=N,2.70 ± 0.03,0.60 ± 0.02
CC(=S)N(C)NC=O>>C=NC(C)=S.N=CO,2.88 ± 0.02,0.59 ± 0.02
CC(=S)N(C)NC=O>>C/N=C(/C)S.N=C=O,3.06 ± 0.03,-0.34 ± 0.02
CCC(F)CO>>C/C=C/CO.F,2.58 ± 0.02,0.68 ± 0.02
CCC(F)CO>>CC/C=C/O.F,2.75 ± 0.02,0.56 ± 0.02
CCC(F)CO>>CC/C=C\O.F,2.91 ± 0.02,0.56 ± 0.02
CCC(F)CO>>C=C(F)CC.O,3.42 ± 0.02,0.49 ± 0.02
CCC(F)CO>>CCC(F)C=O.[H][H],4.19 ± 0.02,1.23 ± 0.02
CCC(F)CO>>CCCC(O)F,4.84 ± 0.02,-0.31 ± 0.02
CC(=O)[C@](C)(NO)[C@@H](O)NO>>C[C@@]1(NO)[C@@H](O)NO[C@]1(C)O,1.77 ± 0.03,-0.19 ± 0.03
CC(=O)[C@](C)(NO)[C@@H](O)NO>>C/C(O)=C(\C)C(O)NO.N=O,2.05 ± 0.04,1.69 ± 0.03
CC(=O)[C@](C)(NO)[C@@H](O)NO>>CC(=O)C(C)(NO)C(=N)O.O,2.69 ± 0.03,-1.56 ± 0.03
CP[C@H]1N=C(C)[C@H](C)[Si@@H]1S>>CP[C@H]1[NH+]=C(C)[C@H](C)[Si@@H]1[S-],1.59 ± 0.03,0.32 ± 0.03
CP[C@H]1N=C(C)[C@H](C)[Si@@H]1S>>CC/C(C)=N\C([SiH]=S)PC,2.29 ± 0.03,0.87 ± 0.03
CP[C@H]1N=C(C)[C@H](C)[Si@@H]1S>>C=P.C[C@H]1N=C[Si@@H](S)[C@H]1C,2.32 ± 0.03,1.65 ± 0.03
CP[C@H]1N=C(C)[C@H](C)[Si@@H]1S>>CC1=C(C)[SiH](S)C=N1.CP,2.55 ± 0.03,1.30 ± 0.03
CP[C@H]1N=C(C)[C@H](C)[Si@@H]1S>>C=C1N[C@H](PC)[Si@@H](S)[C@H]1C,2.93 ± 0.03,0.38 ± 0.03
CC[C@H]1[C@H](C)C[C@@]1(C)CC>>C/C=C/CC.C=C(C)CC,3.18 ± 0.09,0.89 ± 0.02
CC[C@H]1[C@H](C)C[C@@]1(C)CC>>CC.CC[C@@H]1C(C)=C[C@H]1C,4.04 ± 0.09,1.08 ± 0.02
F[C@H]1C[C@H]1C(Cl)=C=S>>FC1C=C(Cl)C(=S)C1,1.85 ± 0.02,-1.74 ± 0.02
F[C@H]1C[C@H]1C(Cl)=C=S>>FC1CC=C(Cl)C1=S,1.96 ± 0.09,-1.63 ± 0.02
F[C@H]1C[C@H]1C(Cl)=C=S>>C=C/C=C(/Cl)C(F)=S,2.14 ± 0.03,-0.96 ± 0.02
F[C@H]1C[C@H]1C(Cl)=C=S>>FC(Cl)CC=C=C=S,2.99 ± 0.09,-0.26 ± 0.02
F[C@H]1C[C@H]1C(Cl)=C=S>>FC1C=C1.SC#CCl,3.33 ± 0.03,2.62 ± 0.02
CCS/C(C)=C(/C)CN>>C=C.CC(=S)C(C)CN,2.02 ± 0.03,0.94 ± 0.03
CCS/C(C)=C(/C)CN>>CCC(C)(CN)C(C)=S,3.46 ± 0.09,-0.15 ± 0.03
COP(C)C/C=N/O>>COP(C)CC#N.O,2.63 ± 0.03,-1.38 ± 0.02
COP(C)C/C=N/O>>COP(C)CCN=O,3.34 ± 0.02,0.72 ± 0.02
CC1=CCC(C)C1(Cl)Cl>>CC1=C(Cl)C(C)C=C1.Cl,1.63 ± 0.03,0.63 ± 0.03
CC1=CCC(C)C1(Cl)Cl>>CC1=CCC(C)=C1Cl.Cl,1.80 ± 0.03,0.51 ± 0.03
CCC(C)(NC)C(=N)S>>CCC(C)(NC)C(N)=S,1.40 ± 0.03,-0.37 ± 0.03
CCC(C)(NC)C(=N)S>>C=C.CN/C(C)=C(/N)S,2.52 ± 0.03,1.37 ± 0.03
CCC(C)(NC)C(=N)S>>C/[NH+]=C(\C)C(=N)[S-].CC,2.57 ± 0.03,1.21 ± 0.03
CCC(C)(NC)C(=N)S>>CCC(C)NC.N=C=S,3.36 ± 0.03,0.40 ± 0.03